Isomers, calculated energies in kcal/mol (gas phase, no zero-point energy; best shapes found)

| isomer | energy |
|---|---|
| CCC(CC)=C(O)C=N | 0.0 |
| C/C=C(CC)\C(O)=C/N | 5.0 ± 0.6 |
| CCC1(/C(O)=C\N)CC1 | 12.1 ± 0.6 |
| CCC1=C(O)[CH-][NH2+]CC1 | 41.0 ± 0.6 |

| isomer | energy |
|---|---|
| CCO/C=C/C(C#N)=C/N | 0.0 |
| CCO[C@H]1C=C(C#N)[C@@H]1N | 19.4 ± 0.7 |
| [C-]#[N+]C(=C\N)/C=C/OCC | 23.0 ± 0.7 |
| CCO/C=C/C(=C=N)C=N | 28.1 ± 0.7 |

| isomer | energy |
|---|---|
| [SiH3]CCC([SiH3])(S)[SiH2]N[SiH3] | 0.0 |
| [SiH3]CC[C@H](N[SiH3])[Si@@H]([SiH3])S | 8.6 ± 0.6 |
| NC(CC[SiH3])([SiH2][SiH3])S[SiH3] | 28.6 ± 0.6 |
| [SiH3]CCC(S)(N[SiH3])[SiH2][SiH3] | 31.7 ± 0.6 |
| [SiH3]CCC([S-])([NH2+][SiH3])[SiH2][SiH3] | 53.1 ± 0.6 |

| isomer | energy |
|---|---|
| CCC=C=C(Cl)C=N | 0.0 |
| C=C/C=C1/[C@H](N)[C@@H]1Cl | 11.1 ± 0.6 |
| C/C=C\C1=C(Cl)C1N | 18.8 ± 0.6 |
| CC/C=C1C(N)=C\1Cl | 23.8 ± 0.6 |
| C/C=C\C([C]Cl)=C\N | 29.6 ± 0.6 |
| CC(N)/C=C1C=C\1Cl | 32.3 ± 0.6 |

| isomer | energy |
|---|---|
| CC1=CC=NC1=N | 0.0 |
| C=C1C=CN=C1N | 0.5 ± 2.1 |
| CC1=C[C]NC1=N | 34.3 ± 2.1 |
| C/C([C]N)=C/C#N | 34.9 ± 2.1 |
| CC1=C(N)N=C=C1 | 58.8 ± 2.1 |
| CC1=C=CN=C1N | 59.6 ± 2.1 |

| isomer | energy |
|---|---|
| COC(=O)C(O)/C=C/S(C)(=O)=O | 0.0 |
| CO/C(O)=C(O)/C=C/S(C)(=O)=O | 22.3 ± 0.8 |
| C=S(=O)(O)/C=C/C(O)C(=O)OC | 46.8 ± 0.8 |
| COC1(O)OS(C)(=O)=C=CC1O | 65.0 ± 0.9 |

| isomer | energy |
|---|---|
| FC1(C#CBr)OS2=NC21 | 0.0 |
| F[C@]1(C#CBr)ON2S[C@@H]21 | 7.5 ± 0.7 |
| FC1=C=C(Br)ON2SC12 | 7.8 ± 0.7 |
| [O-][C@](F)(C#CBr)[C@@H]1N=[S+]1 | 28.9 ± 2.1 |

| isomer | energy |
|---|---|
| FC1=CN(CCl)CC1F | 0.0 |
| C=N/C=C(/F)C(F)CCl | 12.5 ± 0.6 |
| F[C@H]1C[C@@]1(F)/C=N/CCl | 19.4 ± 0.6 |
| F[C@H]1C=[N+](CCl)[CH-][C@H]1F | 34.3 ± 0.6 |
| FC1=C[NH+]([CH-]Cl)CC1F | 63.3 ± 0.6 |

| isomer | energy |
|---|---|
| CC(=O)CN/C=C(/C)S | 0.0 |
| CC(=O)CNCC(C)=S | 2.3 ± 0.7 |
| C=C(S)CNCC(C)=O | 5.0 ± 0.7 |
| C=C1CNCC(C)(S)O1 | 5.2 ± 0.7 |
| C=C(O)CNCC(C)=S | 13.4 ± 0.7 |

| isomer | energy |
|---|---|
| C=C(C)NC=C=C=S | 0.0 |
| C=C(C)SC#CC=N | 11.1 ± 0.6 |
| C=C1CNCC#CS1 | 28.4 ± 0.6 |